Calculated reactions, lowest barriers found (gas phase, no zero-point energy; machine-learned potential, ±0.6 kcal/mol)

reactant: C=C(Cl)c1ncc[nH]1
product: CC(Cl)=C1N=CC=N1
barrier: 55 kcal/mol
reaction energy: 12 kcal/mol

reactant: C=C(Cl)c1ncc[nH]1
product: C=C(Cl)C1=NCC=N1
barrier: 55 kcal/mol
reaction energy: 18 kcal/mol

reactant: CC#C/C(O)=C\O
product: CC=C=C(O)C=O
barrier: 39 kcal/mol
reaction energy: -6 kcal/mol